Computed reactions, easiest found (gas phase, no zero-point energy; reactants and products apart; from a machine-learned potential)

{
 "reactant": "C=N/N=C(/SCC)C(=N)CO",
 "reactions_ev": [
  {
   "product": "C=C.C=NNC(=S)C(=N)CO",
   "barrier": 2.12,
   "reaction_energy": 0.83,
   "error": 0.03,
   "type": "loss of ethylene"
  },
  {
   "product": "CCSC1=NNCOCC1=N",
   "barrier": 2.55,
   "reaction_energy": -0.11,
   "error": 0.03
  },
  {
   "product": "C=N/N=C(\\C=N)SCC.C=O",
   "barrier": 4.48,
   "reaction_energy": 1.02,
   "error": 0.03,
   "type": "loss of formaldehyde"
  }
 ]
}


{
 "reactant": "C/C(N)=C(/[S-])C#[O+]",
 "reactions_ev": [
  {
   "product": "CC(N)=C=S.[C-]#[O+]",
   "barrier": 1.31,
   "reaction_energy": 0.6,
   "error": 0.02,
   "type": "dissociation"
  },
  {
   "product": "C=C(N)C(=S)C=O",
   "barrier": 1.93,
   "reaction_energy": 0.15,
   "error": 0.09,
   "type": "[1,4] hydrogen shift"
  },
  {
   "product": "CC(=O)C([S-])=C=[NH2+]",
   "barrier": 3.28,
   "reaction_energy": 1.29,
   "error": 0.02,
   "type": "[1,3] shift of a group"
  },
  {
   "product": "[NH2+]=C1CC(O)=C1[S-]",
   "barrier": 3.95,
   "reaction_energy": 0.6,
   "error": 0.02
  }
 ]
}


{
 "reactant": "C=C(CCC)/C(F)=C/CS",
 "reactions_ev": [
  {
   "product": "CCCC1=C(F)C(CS)C1",
   "barrier": 2.0,
   "reaction_energy": 0.35,
   "error": 0.03,
   "type": "ring closure (ring of 4)"
  },
  {
   "product": "C=C(CCC)C1(F)CCS1",
   "barrier": 2.29,
   "reaction_energy": 0.0,
   "error": 0.09
  },
  {
   "product": "C=C(CCC)[C@@H](F)[C@@H]1CS1",
   "barrier": 2.92,
   "reaction_energy": 0.08,
   "error": 0.03
  },
  {
   "product": "C=C1CCCC1(F)CCS",
   "barrier": 2.94,
   "reaction_energy": -0.6,
   "error": 0.09
  }
 ]
}


{
 "reactant": "C[C@@H]1CO[C@](C)(N=S)O1",
 "reactions_ev": [
  {
   "product": "C/C(=N/S)OC(C)C=O",
   "barrier": 1.45,
   "reaction_energy": -0.62,
   "error": 0.09
  },
  {
   "product": "CC1=NSOC(C)CO1",
   "barrier": 2.11,
   "reaction_energy": -0.62,
   "error": 0.09,
   "type": "[1,3] shift of a group"
  },
  {
   "product": "C[C@@H]1CO[C@@](C)([O-])[N+]1=S",
   "barrier": 2.63,
   "reaction_energy": 0.6,
   "error": 0.09,
   "type": "[1,3] shift of a group"
  },
  {
   "product": "C=C(N=S)OCC(C)O",
   "barrier": 3.04,
   "reaction_energy": 0.77,
   "error": 0.09
  },
  {
   "product": "C=CCOC(C)(O)N=S",
   "barrier": 3.06,
   "reaction_energy": 0.61,
   "error": 0.09
  },
  {
   "product": "CS/N=C(\\C)OCC=O",
   "barrier": 3.17,
   "reaction_energy": -0.71,
   "error": 0.09
  }
 ]
}


{
 "reactant": "CC(=N)CCl.NSCCCl",
 "reactions_ev": [
  {
   "product": "CC(N)(CCl)NSCCCl",
   "barrier": 1.93,
   "reaction_energy": -0.78,
   "error": 0.03,
   "type": "addition"
  }
 ]
}


{
 "reactant": "C=C(C)C(=S)C(C)N[SiH3]",
 "reactions_ev": [
  {
   "product": "CC1=C([S-])C(C)[NH+]([SiH3])C1",
   "barrier": 1.53,
   "reaction_energy": 0.83,
   "error": 0.03,
   "type": "ring closure (ring of 5)"
  },
  {
   "product": "CC1N[SiH2]C(C)(C)C1=S",
   "barrier": 1.71,
   "reaction_energy": -0.9,
   "error": 0.03
  },
  {
   "product": "CC(C)=C1S[SiH2]NC1C",
   "barrier": 1.93,
   "reaction_energy": -1.64,
   "error": 0.03
  },
  {
   "product": "CC(C)=C1SC1(C)N[SiH3]",
   "barrier": 1.98,
   "reaction_energy": -0.02,
   "error": 0.03
  },
  {
   "product": "CC1=C(S)C(C)N[SiH2]C1",
   "barrier": 2.05,
   "reaction_energy": -0.94,
   "error": 0.03
  },
  {
   "product": "C[C@@H]1C[SiH2]N[C@@H](C)C1=S",
   "barrier": 2.25,
   "reaction_energy": -1.01,
   "error": 0.03
  },
  {
   "product": "CC1C(=S)C(C)(C)N1[SiH3]",
   "barrier": 2.76,
   "reaction_energy": 0.19,
   "error": 0.09
  },
  {
   "product": "C/C=N\\[SiH3].C=C(C)C=S",
   "barrier": 3.51,
   "reaction_energy": 1.07,
   "error": 0.09
  }
 ]
}


{
 "reactant": "CC(C)C(N)(O)SC(=O)O",
 "reactions_ev": [
  {
   "product": "CC(C)C(N)=O.OC(O)=S",
   "barrier": 0.28,
   "reaction_energy": 0.19,
   "error": 0.03
  },
  {
   "product": "CC(C)C(=O)SC(=O)O.N",
   "barrier": 1.75,
   "reaction_energy": 0.43,
   "error": 0.03,
   "type": "loss of ammonia"
  },
  {
   "product": "CC(C)C1(O)NC(O)(O)S1",
   "barrier": 2.63,
   "reaction_energy": 0.93,
   "error": 0.03
  }
 ]
}


{
 "reactant": "C=N/C(N)=N/C.CC(C)=C(N)S",
 "reactions_ev": [
  {
   "product": "CN/C(N)=N\\CSC(N)=C(C)C",
   "barrier": 0.16,
   "reaction_energy": -1.13,
   "error": 0.04,
   "type": "addition"
  },
  {
   "product": "CN/C(N)=N\\CNC(S)=C(C)C",
   "barrier": 0.23,
   "reaction_energy": -0.85,
   "error": 0.04,
   "type": "addition"
  }
 ]
}